Calculated reaction energies (electronic energies, gas phase; products apart; closed-shell steps only; ±0.6 kcal/mol)

COC(N)N([SiH3])CCO

| product | reaction energy (kcal/mol) |
|---|---|
| CO.N=CN([SiH3])CCO | 7.2 |
| COC=N.OCCN[SiH3] | 9.1 |
| C=CN([SiH3])C(N)OC.O | 6.4 |
| CN([SiH3])CCO.NC=O | -3.2 |
| CCN([SiH2]O)C(N)OC | -46.8 |
| C=O.COC(N)N(C)[SiH3] | 19.9 |

C#CC1(C)C[SiH2]1

| product | reaction energy (kcal/mol) |
|---|---|
| CC1=C=C[SiH2]C1 | -0.1 |
| CC1=C=CC[SiH2]1 | 1.1 |
| C=C1[Si@@H]2C[C@@]12C | -10.7 |
| C#CC(=C)[SiH2]C | -19.8 |

C#CCC(O)C(=C=C=C)ON

| product | reaction energy (kcal/mol) |
|---|---|
| C=C=C.C=C=C=C(C=O)ON | 15.7 |
| C#CC.C=C=C=C(C=O)ON | 14.3 |

N#C[C@@]1(F)CNC[C@@H]1O

| product | reaction energy (kcal/mol) |
|---|---|
| F.N#CC1=CNCC1O | -0.3 |
| N=C=C(F)CNCC=O | 38.8 |
| N#CC1(F)C=CNC1.O | 6.9 |
| N=C=C(F)CN/C=C\O | 42.5 |
| N=C1N2C[C@H](O)[C@]1(F)C2 | 32.0 |